Easiest reactions found, calculated (electronic energies, gas phase; products apart; from a machine-learned potential, ±0.5 kcal/mol)

Reactant: C/C(CN)=C(/N)[SiH3]
Product: C=C(C)C(=N)[SiH3].N
Barrier: 38.7 kcal/mol
Reaction energy: 11.2 kcal/mol

Reactant: C/C(CN)=C(/N)[SiH3]
Product: C/C(CN)=C(/[NH3+])[SiH2-]
Barrier: 66.2 kcal/mol
Reaction energy: 45.5 kcal/mol

Reactant: C/C(CN)=C(/N)[SiH3]
Product: CC(CN)C(=N)[SiH3]
Barrier: 69.3 kcal/mol
Reaction energy: 1.5 kcal/mol

Reactant: C/C(CN)=C(/N)[SiH3]
Product: C/C(=C/N[SiH3])CN
Barrier: 78.6 kcal/mol
Reaction energy: -14.0 kcal/mol